Calculated reaction path (gas phase, electronic energies; ±2 kJ/mol)

CC[C@H](C[C@@H](C)N)OC → C/C=C/C(CC)OC.N (loss of ammonia)

26
reactant, positions in Å
C -0.075 0.071 -3.091
C 0.542 0.070 -1.701
C -0.392 0.638 -0.648
C 0.258 0.790 0.728
C 0.631 -0.536 1.401
C 2.124 -0.830 1.290
N 0.148 -0.512 2.787
O -1.524 -0.216 -0.615
C -2.566 0.251 0.214
H -0.980 -0.532 -3.108
H -0.339 1.084 -3.394
H 0.619 -0.328 -3.829
H 0.809 -0.949 -1.414
H 1.463 0.658 -1.696
H -0.721 1.637 -0.974
H -0.431 1.322 1.384
H 1.140 1.426 0.617
H 0.075 -1.332 0.902
H 2.450 -0.859 0.251
H 2.697 -0.054 1.803
H 2.367 -1.789 1.749
H 0.630 0.218 3.301
H 0.383 -1.383 3.248
H -3.439 -0.358 -0.005
H -2.318 0.154 1.272
H -2.800 1.299 -0.004

26
transition state, 291 kJ/mol above the reactant
C -0.201 0.222 -3.156
C 0.521 0.182 -1.816
C -0.341 0.652 -0.647
C 0.373 0.766 0.680
C 0.788 -0.543 1.288
C 2.263 -0.862 1.442
N 0.152 -0.379 2.713
O -1.434 -0.280 -0.587
C -2.563 0.228 0.075
H -1.057 -0.449 -3.152
H -0.566 1.230 -3.362
H 0.458 -0.065 -3.974
H 0.868 -0.834 -1.604
H 1.406 0.821 -1.846
H -0.747 1.639 -0.911
H -0.300 0.561 2.303
H 1.205 1.473 0.606
H 0.242 -1.374 0.841
H 2.687 -1.037 0.456
H 2.790 -0.014 1.883
H 2.449 -1.747 2.052
H 0.844 -0.192 3.435
H -0.474 -1.123 3.013
H -3.310 -0.563 0.091
H -2.330 0.536 1.097
H -2.973 1.095 -0.453

26
product, 48 kJ/mol relative to the reactant
C -0.377 0.289 -3.823
C 0.566 0.205 -2.633
C -0.091 0.634 -1.329
C 0.912 0.699 -0.210
C 1.015 -0.200 0.767
C 2.033 -0.160 1.859
N -0.260 -1.147 4.629
O -1.141 -0.281 -1.069
C -2.119 0.245 -0.199
H -1.238 -0.358 -3.676
H -0.739 1.309 -3.957
H 0.125 -0.010 -4.743
H 0.928 -0.816 -2.496
H 1.443 0.834 -2.798
H -0.527 1.635 -1.474
H -1.111 -0.676 4.904
H 1.606 1.534 -0.248
H 0.309 -1.023 0.775
H 2.661 -1.052 1.834
H 2.678 0.713 1.764
H 1.547 -0.139 2.835
H 0.225 -1.392 5.483
H -0.537 -2.018 4.195
H -2.856 -0.538 -0.038
H -1.691 0.540 0.760
H -2.611 1.112 -0.649

Bond lengths, start to saddle to product (Å; atoms in order): C4-H16 1.09, 1.77, 5.67; C5-N7 1.47, 1.57, 4.18; N7-H16 2.38, 1.12, 1.01


CCSC1=COC1Cl → CCS/C(C=O)=C\Cl (ring opening)

15
reactant, positions in Å
C 1.602 -0.719 -1.195
C 0.873 -1.499 -0.118
S -0.935 -1.363 -0.220
C -1.143 0.305 0.155
C -1.662 1.396 -0.428
O -1.571 2.271 0.647
C -0.959 1.170 1.384
Cl -1.868 0.733 2.813
H 2.679 -0.848 -1.093
H 1.302 -1.060 -2.184
H 1.376 0.344 -1.122
H 1.183 -1.195 0.882
H 1.063 -2.569 -0.205
H -2.071 1.708 -1.375
H 0.050 1.435 1.682

15
transition state, 85 kJ/mol above the reactant
C 1.554 -0.828 -1.154
C 0.770 -1.550 -0.075
S -1.022 -1.253 -0.164
C -1.123 0.431 0.206
C -1.554 1.539 -0.486
O -1.808 2.474 0.376
C -0.923 1.108 1.462
Cl -1.441 0.450 2.946
H 2.620 -1.034 -1.054
H 1.229 -1.147 -2.143
H 1.408 0.249 -1.080
H 1.113 -1.277 0.923
H 0.867 -2.631 -0.170
H -1.624 1.725 -1.554
H -0.152 1.854 1.595

15
product, -99 kJ/mol relative to the reactant
C 1.541 -0.743 -0.938
C 0.635 -1.535 -0.015
S -1.125 -1.125 -0.203
C -1.126 0.560 0.301
C -1.423 1.590 -0.740
O -1.413 2.781 -0.536
C -0.909 0.999 1.549
Cl -0.592 -0.009 2.888
H 2.579 -1.048 -0.800
H 1.268 -0.902 -1.979
H 1.477 0.323 -0.725
H 0.909 -1.410 1.029
H 0.674 -2.601 -0.243
H -1.657 1.174 -1.732
H -0.920 2.057 1.769

Bond lengths, start to saddle to product (Å; atoms in order): O6-C7 1.46, 1.96, 2.79


CN1C(=O)[C@@H](F)[C@@H]1O → C/N=C(\O)C(F)C=O

14
reactant, positions in Å
C 1.718 0.825 0.187
N 0.358 0.357 0.100
C -0.828 1.010 0.307
O -1.092 2.119 0.683
C -1.612 -0.231 -0.163
F -2.450 -0.020 -1.220
C -0.227 -0.829 -0.513
O 0.150 -2.047 0.043
H 2.290 0.245 0.907
H 2.203 0.764 -0.787
H 1.684 1.863 0.506
H -2.144 -0.773 0.617
H -0.050 -0.910 -1.584
H -0.010 -2.017 0.990

14
transition state, 200 kJ/mol above the reactant
C 1.598 1.369 -0.289
N 0.358 0.742 -0.713
C -0.505 0.555 0.272
O -0.384 0.642 1.514
C -1.581 -0.435 -0.226
F -2.085 -0.237 -1.469
C -0.498 -1.434 -0.245
O 0.021 -1.851 0.860
H 2.042 0.834 0.556
H 2.289 1.391 -1.127
H 1.413 2.391 0.045
H -2.367 -0.593 0.506
H -0.129 -1.865 -1.166
H -0.180 -1.154 1.555

14
product, 29 kJ/mol relative to the reactant
C 1.255 2.124 -0.120
N 0.286 1.174 -0.644
C -0.102 0.243 0.102
O 0.280 0.048 1.389
C -1.140 -0.753 -0.385
F -1.438 -0.575 -1.704
C -0.672 -2.181 -0.189
O -0.304 -2.599 0.883
H 1.781 1.769 0.765
H 1.970 2.349 -0.907
H 0.737 3.049 0.127
H -2.052 -0.615 0.204
H -0.694 -2.811 -1.092
H 0.086 -0.867 1.646

Bond lengths, start to saddle to product (Å; atoms in order): N2-C7 1.46, 2.38, 3.52; O8-H14 0.96, 1.00, 1.93; O4-H14 4.29, 1.81, 0.97